Lowest calculated barriers found (gas phase, no zero-point energy; products apart; from a machine-learned potential)

**F[C@@H]1CC(S)=C[C@H]1S**
→ FC1C[C-]2CC1S[SH+]2: activation energy 2.09 ± 0.09 eV; reaction energy 1.59 ± 0.02 eV
→ FC1C=CC(S)=C1.S: activation energy 2.23 ± 0.02 eV; reaction energy 1.07 ± 0.02 eV  (loss of hydrogen sulfide)
→ F[C@@H]1CC(=S)C[C@H]1S: activation energy 2.31 ± 0.02 eV; reaction energy -0.08 ± 0.02 eV
→ FC1C=CC(S)(S)C1: activation energy 2.40 ± 0.09 eV; reaction energy 0.18 ± 0.02 eV  ([1,3] shift of a group)
→ FC1C=CC(=S)C1.S: activation energy 2.54 ± 0.02 eV; reaction energy 0.62 ± 0.02 eV  (loss of hydrogen sulfide)
→ F[C@@H]1C[C@H](S)[C@H]2S[C@H]21: activation energy 2.55 ± 0.03 eV; reaction energy -0.13 ± 0.02 eV
→ F.SC1=CC(S)C=C1: activation energy 2.60 ± 0.02 eV; reaction energy 0.54 ± 0.02 eV  (loss of hydrogen fluoride)
→ F.SC1=CCC(S)=C1: activation energy 2.68 ± 0.02 eV; reaction energy 0.44 ± 0.02 eV  (loss of hydrogen fluoride)
→ C[C@@H](F)[C@H](S)C=C=S: activation energy 3.30 ± 0.02 eV; reaction energy 0.82 ± 0.02 eV
→ FCC/C(S)=C\C=S: activation energy 3.66 ± 0.02 eV; reaction energy 0.62 ± 0.02 eV

**N/C(=C/S)OC[SiH3]**
→ N/C([O-])=C/[SH+]C[SiH3]: activation energy 1.63 ± 0.09 eV; reaction energy 0.05 ± 0.02 eV  ([1,4] shift of a group)
→ S/C=C1/N[SiH2]CO1.[H][H]: activation energy 2.21 ± 0.02 eV; reaction energy -0.09 ± 0.02 eV  (loss of hydrogen)
→ N=C(CS)OC[SiH3]: activation energy 2.36 ± 0.02 eV; reaction energy -0.60 ± 0.02 eV  ([1,3] hydrogen shift)
→ N=C=CS.OC[SiH3]: activation energy 2.45 ± 0.02 eV; reaction energy 1.16 ± 0.02 eV

**C[C@@H]1C[C@@H]1N=C=N**
→ C=CC/C=N\C=N: activation energy 1.87 ± 0.02 eV; reaction energy 0.03 ± 0.02 eV
→ C=CC/C=N/C=N: activation energy 2.19 ± 0.02 eV; reaction energy -0.07 ± 0.02 eV
→ CC(C)/C=N/C#N: activation energy 2.66 ± 0.02 eV; reaction energy -0.72 ± 0.02 eV
→ CCC/C=N/C#N: activation energy 2.80 ± 0.02 eV; reaction energy -0.67 ± 0.02 eV
→ CC1C=C1.N#CN: activation energy 2.84 ± 0.02 eV; reaction energy 1.77 ± 0.02 eV
→ CC1C=C1.N=C=N: activation energy 4.04 ± 0.02 eV; reaction energy 1.92 ± 0.02 eV